Ring closure (ring of 6), calculated reaction energy (gas phase, electronic energies; closed-shell steps only; ±0.6 kcal/mol)

reaction energy in kcal/mol
C=C/C=C(/C)N=C | CC1=NCCC=C1 | -22.2
C=C(C)/N=C(/Cl)C#CBr | CC1=NC(Cl)=C=C(Br)C1 | -2.5
C=C(C=C=C=S)CC | CCC1=CC#CSC1 | +25.6
C=C(C)C#CC(=C)CN | CC1=C=C=C(CN)CC1 | +34.0